Calculated start, saddle point and product (gas phase, electronic energies; from a machine-learned potential, ±0.6 kcal/mol)

C=C=C=CC(N)CC → C#CC=C.CCC=N

19
reactant, positions in Å
C 0.757 -2.450 -2.885
C 0.296 -1.946 -1.756
C -0.145 -1.489 -0.659
C -0.617 -0.982 0.465
C -1.100 0.445 0.618
N -1.061 1.244 -0.596
C -0.328 1.145 1.741
C 1.141 1.375 1.417
H 1.090 -3.478 -2.938
H 0.810 -1.852 -3.783
H -0.662 -1.612 1.347
H -2.147 0.392 0.932
H -0.125 1.233 -0.983
H -1.652 0.821 -1.300
H -0.415 0.543 2.647
H -0.818 2.100 1.935
H 1.646 0.439 1.179
H 1.257 2.051 0.570
H 1.653 1.828 2.265

19
transition state, 49 kcal/mol above the reactant
C 0.262 -1.850 -2.870
C -0.094 -1.399 -1.669
C -0.162 -1.823 -0.369
C -0.492 -1.358 0.758
C -1.073 0.490 0.510
N -0.934 0.896 -0.763
C -0.280 1.153 1.625
C 1.211 1.286 1.347
H 0.626 -2.858 -3.013
H 0.185 -1.211 -3.736
H -0.580 -1.628 1.790
H -2.098 0.239 0.776
H -0.049 1.393 -0.864
H -0.576 -0.232 -1.487
H -0.435 0.595 2.550
H -0.715 2.143 1.789
H 1.654 0.316 1.128
H 1.411 1.947 0.504
H 1.720 1.709 2.211

19
product, 9 kcal/mol relative to the reactant
C 0.391 -2.494 -2.526
C -0.192 -1.702 -1.618
C -0.112 -1.946 -0.214
C -0.056 -2.138 0.978
C -1.290 1.349 0.298
N -0.952 1.477 -0.921
C -0.416 1.467 1.515
C 1.055 1.696 1.221
H 0.955 -3.367 -2.230
H 0.307 -2.276 -3.579
H -0.002 -2.332 2.020
H -2.339 1.128 0.495
H 0.046 1.679 -0.991
H -0.752 -0.826 -1.921
H -0.549 0.552 2.097
H -0.817 2.274 2.133
H 1.470 0.876 0.637
H 1.211 2.624 0.670
H 1.621 1.767 2.148

Changing bonds at start, saddle and product (Å; atoms numbered as listed): C4–C5 1.51, 1.95, 3.76; N6–H14 1.01, 1.39, 2.52; C2–H14 3.41, 1.28, 1.08


C/C=C(\F)OC(=N)ON → CCC(=O)F.N#CON

16
reactant, positions in Å
C 0.385 -2.070 2.273
C 0.792 -1.136 1.182
C 0.261 0.062 0.992
F -0.725 0.554 1.742
O 0.680 0.959 0.065
C -0.108 1.080 -1.046
N -1.062 0.362 -1.438
O 0.348 2.159 -1.692
N -0.322 2.414 -2.930
H -0.029 -2.990 1.861
H -0.361 -1.617 2.920
H 1.247 -2.343 2.879
H 1.578 -1.413 0.497
H -1.240 -0.410 -0.807
H -1.310 2.313 -2.711
H -0.114 1.598 -3.501

16
transition state, 39 kcal/mol above the reactant
C 1.226 -2.039 1.356
C 0.200 -0.975 1.079
C 0.473 0.380 1.245
F 1.747 0.726 1.485
O -0.299 1.306 0.919
C -0.715 1.064 -0.832
N -0.510 -0.025 -1.289
O -1.162 2.275 -1.047
N -1.637 2.424 -2.409
H 1.270 -2.283 2.418
H 0.977 -2.950 0.816
H 2.216 -1.718 1.045
H -0.842 -1.221 1.250
H -0.028 -0.692 -0.272
H -2.303 1.664 -2.529
H -0.833 2.178 -2.983

16
product, -1 kcal/mol relative to the reactant
C 1.213 -2.152 1.933
C 0.304 -1.339 1.016
C 0.562 0.129 1.118
F 1.854 0.417 0.831
O -0.185 1.004 1.398
C -0.850 1.223 -1.651
N -0.430 0.163 -1.877
O -1.320 2.402 -1.400
N -1.836 3.041 -2.608
H 1.065 -1.876 2.977
H 0.988 -3.211 1.830
H 2.258 -1.996 1.682
H -0.746 -1.496 1.248
H 0.466 -1.612 -0.026
H -2.513 2.377 -2.974
H -1.046 3.040 -3.248

Bond lengths, start to saddle to product (Å; atoms in order): O5–C6 1.37, 1.82, 3.13; N7–H14 1.01, 1.31, 2.72; C2–H14 2.93, 1.40, 1.09


C=C(P)C1(N)NO1 → C=C(P)C(=O)NN

14
reactant, positions in Å
C 1.546 0.742 -0.699
C 0.293 0.296 -0.603
P -0.983 0.527 -1.895
C -0.189 -0.368 0.649
N -1.444 0.124 1.078
N 0.824 -0.859 1.547
O -0.080 -1.753 0.718
H 1.907 1.212 -1.603
H 2.234 0.624 0.126
H -1.432 -0.810 -1.925
H -0.109 0.379 -2.993
H -1.782 -0.353 1.901
H -1.450 1.125 1.206
H 0.389 -0.911 2.469

14
transition state, 41 kcal/mol above the reactant
C 1.467 0.661 -0.733
C 0.252 0.120 -0.630
P -1.026 0.149 -1.935
C -0.231 -0.520 0.655
N -1.021 0.448 1.434
N 0.746 -0.587 1.684
O -0.856 -1.676 0.528
H 1.813 1.093 -1.661
H 2.142 0.664 0.113
H -1.004 -1.224 -2.250
H -0.163 0.541 -2.981
H -1.661 0.051 2.108
H -1.016 1.446 1.271
H 0.283 -1.193 2.372

14
product, -36 kcal/mol relative to the reactant
C 0.986 0.812 -0.855
C -0.007 -0.081 -0.828
P -1.083 -0.477 -2.257
C -0.333 -0.909 0.369
N -0.109 0.945 1.932
N -0.137 -0.426 1.637
O -0.729 -2.054 0.221
H 1.253 1.317 -1.774
H 1.556 1.052 0.030
H -0.525 -1.729 -2.581
H -0.320 0.242 -3.203
H -0.990 1.230 2.338
H 0.627 1.119 2.601
H -0.463 -1.070 2.344

Changing bonds at start, saddle and product (Å; atoms numbered as listed): C4–N5 1.41, 1.47, 2.44; N6–O7 1.52, 2.26, 2.24; N5–N6 2.52, 2.06, 1.40